Computed reactions and barriers (gas phase, electronic energies; reactants and products apart; closed-shell steps only)

FC[CH:1]1CS1.O[BH2:2] → O[BH:2][C:1]1(CF)CS1.[H:3][H:4] (exchange): broken C1–H3, B2–H4; formed C1–B2, H3–H4; ΔE -1.4 ± 0.5 kcal/mol, activation energy 40.0 ± 0.5 kcal/mol

FCC1[CH2:1][S:2]1.O[BH2:3] → O[BH:3][S:2]C(CF)[CH3:1] (two become one): broken C1–S2, B3–H4; formed C1–H4, S2–B3; ΔE -47.3 ± 0.5 kcal/mol, activation energy 42.8 ± 0.5 kcal/mol

FC[CH:2]1C[S:1]1.O[BH2:3] → O[BH:3][S:1]C[CH2:2]CF (two become one): broken S1–C2, B3–H4; formed S1–B3, C2–H4; ΔE -47.4 ± 0.5 kcal/mol, activation energy 43.1 ± 0.5 kcal/mol

C1SC1[CH2:1][F:2].O[BH2:3] → C1SC1[CH3:1].O[BH:3][F:2] (exchange): broken C1–F2, B3–H4; formed C1–H4, F2–B3; ΔE -56.7 ± 0.5 kcal/mol, activation energy 51.2 ± 0.5 kcal/mol

B[OH:3].FC[CH:2]1C[S:1]1 → B[O:3][CH:2](CF)C[SH:1] (two become one): broken S1–C2, O3–H4; formed S1–H4, C2–O3; ΔE -11.7 ± 0.5 kcal/mol, activation energy 52.6 ± 0.5 kcal/mol

B[OH:3].FCC1[CH2:1][S:2]1 → B[O:3][CH2:1]C(CF)[SH:2] (two become one): broken C1–S2, O3–H4; formed C1–O3, S2–H4; ΔE -10.4 ± 0.5 kcal/mol, activation energy 55.6 ± 0.5 kcal/mol

---

CC([CH:2]=[CH2:1])[CH:3]=C1C[CH2:4]1 → C[C@H]1[C@H:2]([CH3:1])[CH:3]1C1=[CH:4]C1 (rearrangement): broken C4–H5; formed C1–H5, C2–C3; ΔE 15.8 ± 0.3 kcal/mol, activation energy 49.4 ± 0.3 kcal/mol

C[CH:3](C=C1CC1)[CH:2]=[CH2:1] → C[C:3]1(C=C2CC2)[CH2:1][CH2:2]1 (rearrangement): broken C3–H4; formed C1–C3, C2–H4; ΔE 4.1 ± 0.3 kcal/mol, activation energy 66.7 ± 2.0 kcal/mol

C[CH:3](C=[C:4]1CC1)[CH:2]=[CH2:1] → C/[CH:3]=C\[CH:4]1CC1.[CH:1]#[CH:2] (loss of acetylene): broken C1–H5, C2–C3; formed C4–H5; ΔE 27.6 ± 0.3 kcal/mol, activation energy 67.2 ± 0.3 kcal/mol

CC(C=[CH2:1])[CH:2]=[C:3]1CC1 → CC1C=[CH:1][C:3]2(CC2)[CH2:2]1 (rearrangement): broken C1–H4; formed C1–C3, C2–H4; ΔE -29.1 ± 0.3 kcal/mol, activation energy 99.0 ± 0.5 kcal/mol

---

CNN1[C@H:1](C)[C@H:2]1O → CN/[N+]([CH-:1]C)=[CH:2]/O (ring opening): broken C1–C2; ΔE 28.9 ± 0.5 kcal/mol, activation energy 51.5 ± 0.5 kcal/mol